[1,4] hydrogen shift, calculated barrier and reaction energy (gas phase, electronic energies; closed-shell steps only; machine-learned potential)

(barrier, reaction energy; kcal/mol)
- CSC(Cl)CCC[O-] → CSC(Cl)[CH-]CCO: 24.6 ± 0.6, +21.2 ± 0.6
- PN=C=CS → P=N[C]CS: 48.1 ± 0.3, +8.0 ± 0.4
- ON=C=C=CCF → [O-][N+]#C/C=C/CF: 54.0 ± 0.5, -21.2 ± 0.5
- C=C/C=C(\SC)C(S)=C=O → C=CC/C(=[S+]\C)C([S-])=C=O: 39.4 ± 0.7, +13.8 ± 0.7
- S=C1CCNC1=S → [S-]C1=C(S)CC=[NH+]1: 73.5 ± 2.1, +21.9 ± 0.5
- CCCCO/C(N)=C/N → CCCCOC(=N)[CH-][NH3+]: 32.0 ± 0.6, +30.6 ± 0.6